Lowest calculated barriers found (electronic energies, gas phase; products apart, ions in contact; closed-shell steps only; from a machine-learned potential)

**C[O+]=C1C=CC2(C=C1)CC2**

| product | barrier (kcal/mol) | reaction energy (kcal/mol) |
|---|---|---|
| COC12C=C[C+](C=C1)CC2 | 75.2 ± 0.4 | 68.7 ± 0.4 |
| C1=CC2(C=C[CH+]1)CC2.C=O | 82.3 ± 0.4 | 18.7 ± 0.4 |

---

**CC=C=CC1=NCCO1**

| product | barrier (kcal/mol) | reaction energy (kcal/mol) |
|---|---|---|
| CC#C/C=C1\NCCO1 | 47.7 ± 0.7 | 6.6 ± 0.6 |
| CC=C=CC(=O)/N=C\C | 69.0 ± 0.6 | 0.5 ± 0.6 |
| CC=C=C=C1NCCO1 | 69.5 ± 0.6 | 22.9 ± 0.6 |
| C=C/C=C\C1=NCCO1 | 70.5 ± 0.6 | -12.7 ± 0.6 |
| CC#CC=C=NCCO | 73.1 ± 0.6 | 28.9 ± 0.6 |
| C/C=C/C=C1/N=CCO1 | 81.8 ± 0.6 | -11.4 ± 0.6 |

---

**COCN(CBr)C1=COCC1**

| product | barrier (kcal/mol) | reaction energy (kcal/mol) |
|---|---|---|
| COCN(CBr)C1(C=O)CC1 | 55.8 ± 2.1 | 4.8 ± 0.8 |
| CO.[CH]N(CBr)C1=COCC1 | 64.6 ± 0.8 | 57.0 ± 0.8 |
| C=CC(C=O)N(CBr)COC | 71.4 ± 0.8 | 8.1 ± 0.8 |
| C=O.CC1OCC/C1=N/CBr | 81.6 ± 0.8 | 6.2 ± 0.8 |
| COCN(CBr)C1=C[OH+]C[CH-]1 | 83.5 ± 0.8 | 71.3 ± 0.8 |